Computed reactions and their energies (gas phase, no zero-point energy; products apart; ±3 kJ/mol)

reaction, reaction energy (kJ/mol)
COC#CC(CN)C(=S)NS >> C=N.COC=C=CC(=S)NS  74
COC#CC(CN)C(=S)NS >> COC1=C=C(CN)C(NS)S1  73
COC#CC(CN)C(=S)NS >> CO/C=C1\SC(NS)=C1CN  -40